Ring closure (ring of 4), calculated barrier and reaction energy (electronic energies, gas phase; closed-shell steps only)

barrier, reaction energy in kcal/mol
C=C=C(C)C(=C)C=C | C=C=C(C)C1=CCC1 | 44 ± 1 | 6 ± 1
C=CC(=C=CO)C(O)=C=O | C=CC1=C(O)C(=O)/C1=C\O | 11 ± 1 | -35 ± 1
O=NC(=S)C1=NC1 | C1N=C1C1=NOS1 | 24 ± 2 | -7 ± 2
O=NC(=C=C(Br)Br)PSCO | OCSPC1=NOC1=C(Br)Br | 29 ± 1 | -15 ± 1
C=C/C(C)=C/CS | CC1=CCC1CS | 45 ± 1 | 9 ± 1
S=C=N/N=C1/OCCC1=S | S=C1CCOC12N=NC2=S | 46 ± 1 | 27 ± 1
OB(O)C1C=CC=CC=C1 | OB(O)[C@H]1C=C[C@H]2C=C[C@@H]21 | 95 ± 1 | 61 ± 1
C=NC(=S)CC#N | N#CCC1=NCS1 | 23 ± 1 | -1 ± 1
C=NC(=C)/C=C/C | C/C=C/C1=NCC1 | 37 ± 1 | 1 ± 1
C[Si](C)(C)C1C=CC=CC=C1 | C[Si](C)(C)[C@H]1C=C[C@@H]2C=C[C@H]21 | 89 ± 1 | 57 ± 1
C=C(C)C(=C)C(CC)CO | CCC(CO)C1=C(C)CC1 | 45 ± 1 | 7 ± 1
FC1C=CC=CC=C1 | F[C@H]1C=C[C@H]2C=C[C@@H]21 | 86 ± 1 | 58 ± 1